Computed reactions and their energies (electronic energies, gas phase; reactants and products apart; closed-shell steps only; machine-learned potential)

From C1CN2CC2O1.O=C=NC(F)=S

| product | reaction energy (kJ/mol) |
|---|---|
| O=C(/N=C(/F)S)C12CN1CCO2 | -62 ± 4 |
| O=C(/N=C(/F)S)[C@@H]1CO[C@@H]2CN21 | -66 ± 4 |
| O=C(/N=C(/F)S)[C@@H]1CN2C[C@H]2O1 | -65 ± 4 |
| O=C/N=C(/F)SC12CN1CCO2 | -30 ± 4 |
| O=C/N=C(/F)S[C@@H]1[C@H]2OCCN21 | -29 ± 4 |

From C=C1CC(=O)[C@]2(OC)[C@H](C)[C@H]12

| product | reaction energy (kJ/mol) |
|---|---|
| C=CC1(OC)C=C(C)CC1=O | -22 ± 2 |
| C=CC1C(=C)CC(O)=C1OC | 34 ± 2 |

From C=CN1C[C@@H]1[C@@H](C)N

| product | reaction energy (kJ/mol) |
|---|---|
| C/C=N\C/C=C(\C)N | -73 ± 2 |
| C/C=N\C=C\C(C)N | -71 ± 2 |
| C=C(/N=C\C)C(C)N | -75 ± 2 |

From CNC(O)(C#CC=S)OC

| product | reaction energy (kJ/mol) |
|---|---|
| CNC(=O)C#CC=S.CO | -11 ± 3 |
| C#CC=S.CNC(=O)OC | -47 ± 3 |
| CN.COC(=O)C#CC=S | 8 ± 3 |
| C=O.CNC(O)=C=CC=S | 47 ± 3 |
| C/N=C(/O)C#CC=S.CO | 40 ± 3 |
| C/N=C(\C#CC=S)OC.O | 23 ± 3 |

From C=C(S)B(C)O.CCC([SiH3])=S

| product | reaction energy (kJ/mol) |
|---|---|
| CCC1([SiH3])C/C(=[B-](/C)O)[SH+]S1 | -17 ± 3 |
| C=C(SC([SiH3])=S)B(C)O.CC | -20 ± 3 |

From CB/C=N\C(C)=C/C

| product | reaction energy (kJ/mol) |
|---|---|
| C=C/C(C)=N\CBC | 2 ± 2 |

From CO/C(NC=O)=C(\C)N

| product | reaction energy (kJ/mol) |
|---|---|
| COC(/N=C/O)=C(\C)N | 37 ± 3 |
| C[OH+]C(/N=C\[O-])=C(\C)N | 220 ± 3 |
| C=O.COC(=N)C(C)=N | 112 ± 3 |
| [CH2-]/C([NH3+])=C(/NC=O)OC | 234 ± 3 |

From C=C(NC)[C@@H]1O[C@@]1(C)F

| product | reaction energy (kJ/mol) |
|---|---|
| C=C(F)O/C=C(\C)NC | 20 ± 3 |
| C=C(NC)C(=O)C(C)F | -65 ± 3 |

From NC1NC/C1=C/S

| product | reaction energy (kJ/mol) |
|---|---|
| N=C/C(=C\S)CN | -56 ± 2 |
| N=CNC/C=C/S | -62 ± 2 |

From N#COC=O.NOC1C=C1F

| product | reaction energy (kJ/mol) |
|---|---|
| N#CNOC1C=C1F.O=CO | -66 ± 3 |
| NOC1=C(F)C1/N=C/OC=O | -68 ± 3 |

From Nc1nc(=O)[nH]cc1Oc1ccccc1

| product | reaction energy (kJ/mol) |
|---|---|
| Nc1nc(O)ncc1Oc1ccccc1 | -7 ± 4 |
| Nc1[nH]c(=O)ncc1Oc1ccccc1 | 34 ± 4 |

From CC1=CCC2C(F)=C12

| product | reaction energy (kJ/mol) |
|---|---|
| C=C/C(C)=C1C=C\1F | 7 ± 2 |
| CC1=C2[C@@H](F)[C@@H]2C=C1 | -79 ± 2 |